Isomers, calculated energies in kcal/mol (gas phase, electronic energies; best shapes found; from a machine-learned potential)

C=C(C)C(C)C(=N)NC < C=C(C)C(C)/C(N)=N\C < C=C1CN[C@H](NC)[C@@H]1C < C=C(C)/C(C)=C(\N)NC
0.0, 3.4 ± 0.6, 10.2 ± 0.6, 10.9 ± 0.6

---

BCC(N)(Br)CC(C)C < BCC(N)(CBr)C(C)C < [BH3-]CC([NH3+])(CBr)C(=C)C
0.0, 3.6 ± 0.6, 35.5 ± 0.6

---

C/C=C(/CC)CN(C)C=O < C/C=C1\CN(C)[C@H](O)[C@@H]1C < CN/C=C1\[C@H](C)CO[C@H]1C < C/C=C(\CNC)C(C)C=O
0.0, 6.4 ± 0.7, 12.8 ± 0.7, 16.7 ± 0.7

---

CC(=O)OC(N)NCS < CC(=O)SCNC(N)O < C[C@]1(O)O[C@@H](N)NCS1 < CC(O)(OC=N)SCN
0.0, 2.1 ± 0.7, 5.6 ± 0.7, 16.5 ± 0.7

---

N[SiH2]C1CCCNC1 < C[C@H]1C[C@@H]([SiH2]N)CN1 < C[C@H]1C[C@H]([SiH2]N)CN1 < NCC1CCCN[SiH2]1 < C=CCC(CN)[SiH2]N
0.0, 1.3 ± 0.6, 1.7 ± 0.6, 3.2 ± 0.6, 15.3 ± 0.6

---

CC(=O)NPCc1cccs1 < CC(=O)NP1CC12CC=CS2 < C=C(O)NPCc1cccs1 < CC(=O)N[P-]CC1C=CC=[S+]1
0.0, 20.3 ± 0.8, 26.8 ± 0.8, 50.1 ± 2.1

---

CPc1ccc(F)cc1 < CP=C1C=CC(F)C=C1 < C/P=C1\C=CC(F)=CC1 < F[C@@]12C=C[C@H](C=C1)PC2
0.0, 25.1 ± 0.6, 28.6 ± 0.7, 131.1 ± 0.6

---

C[C@]1(Cl)O[SiH2]C[C@H](N)O1 < C[SiH2]OC(C)(Cl)OC=N < C=C(Cl)O[SiH2]CC(N)O
0.0, 12.6 ± 0.6, 22.5 ± 0.6

---

C/N=C(\F)C(=O)SN < C/N=C(\F)C(=S)ON < C=N/C(F)=C(/S)ON < CN1[S+]2[C-](ON)C12F
0.0, 40.9 ± 0.6, 59.5 ± 0.6, 78.9 ± 0.6

---

CC[C@@]1(C)OC[C@@H](Cl)[C@H]1O < C/C=C(\C)[C@H](O)[C@H](Cl)CO < CC[C@]1(C)O[C@@H]1[C@H](Cl)CO
0.0, 9.8 ± 0.7, 17.5 ± 0.7